Lowest calculated barriers found (gas phase, electronic energies; relative to the pair in contact; products in contact; machine-learned potential)

reaction, barrier, reaction energy (kcal/mol)
C=C=CCC.C=[O+]C -> C=C(/C=C\C)C[OH+]C | 3.0 ± 0.3 | -28.7 ± 0.3
C=C=COC.O=N[O-] -> [CH2-]/C(=C/OC)ON=O | 27.1 ± 0.6 | 21.4 ± 0.6
C=C=COC.O=N[O-] -> CO/C=[C-]\CON=O | 32.6 ± 0.6 | 28.5 ± 0.6
C=C=CC#N.O=[N+]=O -> N#CC#CC[N+](=O)O | 8.6 ± 0.6 | -30.2 ± 0.6
C=C=COC(F)(F)F.O=[N+]=O -> C=C=C[O+]([O-])C(F)(F)F.N#[O+] | 36.6 ± 2.2 | 32.1 ± 2.2